Calculated reactions, lowest barriers found (gas phase, electronic energies; relative to the pair in contact; products in contact; machine-learned potential, ±0.6 kcal/mol)

Reactions of CS(=O)(=O)C1=CCC1.[OH-]
- C=S(=O)([O-])C1=CCC1.O: barrier 2.0 kcal/mol, reaction energy -6.0 kcal/mol  (hydrogen transfer between molecules)
- CS(=O)(=O)C1=[C-]CC1.O: barrier 4.5 kcal/mol, reaction energy 1.1 kcal/mol  (hydrogen transfer between molecules)
- CS(=O)(=O)C1=CC[CH-]1.O: barrier 17.7 kcal/mol, reaction energy 8.9 kcal/mol  (hydrogen transfer between molecules)
- CO.O=S([O-])C1=CCC1: barrier 30.1 kcal/mol, reaction energy -11.3 kcal/mol  (substitution at carbon)
- [CH2-]/C(=C\CO)S(C)(=O)=O: barrier 40.8 kcal/mol, reaction energy -16.7 kcal/mol